Computed reactant, transition state and product (gas phase, electronic energies; ±3 kJ/mol)

COC(=O)c1cc(C(=O)O)n[nH]1 → COC(=O)C1C=C(C(=O)O)N=N1 ([1,5] hydrogen shift)

Reactant (Å):
C 0.507 -1.031 -0.574
C -0.038 0.117 -0.043
N 0.110 0.020 1.304
N 0.706 -1.097 1.691
C 0.954 -1.749 0.549
C -0.675 1.266 -0.695
O -0.838 1.375 -1.881
O -1.056 2.179 0.215
C -1.698 3.335 -0.341
C 1.632 -3.058 0.586
O 1.993 -3.638 1.573
O 1.807 -3.542 -0.663
H 0.569 -1.301 -1.610
H -0.183 0.697 1.987
H -1.026 3.843 -1.025
H -2.598 3.042 -0.872
H -1.938 3.967 0.505
H 2.257 -4.388 -0.559

Transition state (Å), 257 kJ/mol above it:
C 0.686 -0.902 -0.443
C 0.044 0.204 0.123
N -0.092 -0.043 1.558
N 0.509 -1.194 1.802
C 0.932 -1.731 0.635
C -0.711 1.271 -0.589
O -0.851 1.274 -1.783
O -1.180 2.192 0.247
C -1.924 3.244 -0.387
C 1.592 -3.060 0.628
O 1.772 -3.754 1.588
O 1.967 -3.398 -0.623
H 0.918 -1.061 -1.480
H 0.759 0.766 1.015
H -1.297 3.766 -1.104
H -2.788 2.830 -0.899
H -2.228 3.903 0.415
H 2.378 -4.269 -0.554

Product (Å), at 147 kJ/mol:
C 1.133 -0.612 -0.304
C 0.529 0.551 0.385
N 0.012 -0.022 1.663
N 0.278 -1.244 1.714
C 0.970 -1.650 0.524
C -0.620 1.213 -0.352
O -1.153 0.755 -1.327
O -0.965 2.350 0.248
C -2.123 2.987 -0.314
C 1.362 -3.063 0.353
O 1.102 -3.948 1.119
O 2.055 -3.239 -0.790
H 1.595 -0.613 -1.275
H 1.260 1.314 0.665
H -1.918 3.307 -1.331
H -2.961 2.297 -0.314
H -2.322 3.837 0.327
H 2.252 -4.183 -0.840

Changing bonds at start, saddle and product (Å; atoms numbered as listed): N3–H14 1.01, 1.29, 2.08; C2–H14 2.12, 1.27, 1.09


CCc1cc[nH]n1 → CCc1ccn[nH]1 ([1,5] hydrogen shift)

Reactant (Å):
C -1.446 -0.514 0.174
C -1.518 -1.748 -0.427
N -0.243 -2.148 -0.619
N 0.661 -1.257 -0.177
C -0.064 -0.253 0.308
C 0.606 0.967 0.853
C 1.089 1.900 -0.256
H -2.266 0.112 0.479
H -2.354 -2.358 -0.722
H 0.077 -3.007 -1.026
H 1.453 0.657 1.465
H -0.091 1.492 1.506
H 1.596 2.770 0.160
H 1.783 1.375 -0.910
H 0.253 2.247 -0.861

Transition state (Å), 208 kJ/mol above it:
C -1.488 -0.495 -0.019
C -1.598 -1.683 -0.725
N -0.390 -2.163 -1.065
N 0.584 -1.243 -0.471
C -0.125 -0.295 0.173
C 0.579 0.811 0.892
C 1.159 1.843 -0.074
H -2.289 0.138 0.325
H -2.485 -2.214 -1.029
H 0.423 -2.435 -0.176
H 1.380 0.382 1.494
H -0.122 1.288 1.575
H 1.670 2.635 0.469
H 1.870 1.371 -0.749
H 0.371 2.293 -0.676

Product (Å), at 1 kJ/mol:
C -1.583 -0.417 -0.147
C -1.697 -1.556 -0.969
N -0.528 -2.164 -1.134
N 0.332 -1.413 -0.420
C -0.249 -0.354 0.194
C 0.529 0.637 0.992
C 1.184 1.709 0.122
H -2.359 0.262 0.160
H -2.574 -1.959 -1.444
H 1.298 -1.676 -0.393
H 1.291 0.118 1.577
H -0.148 1.104 1.706
H 1.718 2.434 0.735
H 1.893 1.266 -0.576
H 0.431 2.238 -0.459

Bond lengths, start to saddle to product (Å; atoms in order): N3–H10 1.00, 1.24, 2.03; N4–H10 2.03, 1.24, 1.00


C=C/C(C)=C/N(N)CO → C=CC(=C)/C=N/CO.N (loss of ammonia)

Reactant (Å):
C -0.587 2.580 2.332
C -0.734 1.342 1.841
C -0.007 0.787 0.704
C 1.070 1.608 0.065
C -0.352 -0.455 0.312
N 0.166 -1.184 -0.772
N 0.250 -0.435 -1.982
C -0.453 -2.481 -0.960
O 0.341 -3.295 -1.782
H -1.174 2.910 3.175
H 0.110 3.286 1.903
H -1.462 0.684 2.305
H 1.690 1.003 -0.586
H 0.647 2.416 -0.534
H 1.691 2.061 0.837
H -1.091 -0.991 0.897
H 0.821 -0.984 -2.613
H -0.681 -0.388 -2.398
H -0.604 -2.923 0.026
H -1.415 -2.398 -1.476
H 1.182 -3.417 -1.334

Transition state (Å), 195 kJ/mol above it:
C -0.530 2.253 2.509
C -0.678 1.008 1.995
C 0.040 0.458 0.892
C 1.027 1.192 0.111
C -0.333 -0.853 0.447
N 0.133 -1.354 -0.646
N 0.189 1.437 -2.539
C -0.378 -2.656 -1.021
O 0.442 -3.262 -1.982
H -1.133 2.577 3.343
H 0.181 2.959 2.107
H -1.414 0.356 2.453
H 1.865 0.564 -0.182
H 0.583 1.488 -0.906
H 1.372 2.108 0.579
H -1.062 -1.398 1.058
H 0.412 0.437 -2.589
H -0.821 1.431 -2.365
H -0.484 -3.294 -0.134
H -1.355 -2.542 -1.491
H 1.349 -3.184 -1.679

Product (Å), at -39 kJ/mol:
C -0.656 2.104 2.981
C -0.419 0.868 2.537
C 0.073 0.550 1.186
C 0.954 1.325 0.533
C -0.443 -0.698 0.592
N -0.368 -0.969 -0.650
N 1.149 0.735 -2.969
C -0.908 -2.248 -1.067
O 0.032 -2.954 -1.834
H -0.994 2.283 3.990
H -0.525 2.964 2.338
H -0.612 0.027 3.197
H 1.292 1.080 -0.465
H 0.504 1.464 -3.248
H 1.353 2.208 1.010
H -0.909 -1.402 1.293
H 0.620 0.076 -2.408
H 1.424 0.257 -3.817
H -1.239 -2.841 -0.202
H -1.756 -2.072 -1.724
H 0.833 -3.036 -1.314

Bond lengths, start to saddle to product (Å; atoms in order): C4–H14 1.09, 1.15, 3.81; N6–N7 1.43, 3.37, 3.25; N7–H14 3.22, 1.68, 1.01